Easiest computed reactions found for CSC(=O)CC(F)(F)F, by partner (gas phase, electronic energies; reactants and products apart; closed-shell steps only; machine-learned potential, ±0.03 eV)

| partner | products | barrier (eV) | reaction energy (eV) |
|---|---|---|---|
| phosphaethene | CPO/C(=C\C(F)(F)F)SC | 1.12 | -0.63 |
| methanethiol | CSC(O)(CC(F)(F)F)SC | 1.94 | -0.07 |
| dimethylamine | CSC(O)(CC(F)(F)F)N(C)C | 1.42 | -0.11 |
| phosphine | CSC(O)(P)CC(F)(F)F | 2.35 | -0.03 |
| formonitrile oxide | CSC1(CC(F)(F)F)OC=NO1 | 0.91 | -1.06 |
| hydrazine | CSC(O)(CC(F)(F)F)NN | 1.47 | -0.25 |
| boron trifluoride | F.O=C(CC(F)(F)F)SCB(F)F | 2.85 | 1.62 |
| hydrogen cyanide | CS/C(=C/C(F)(F)F)OC=N | 1.89 | 0.63 |
| hydrogen sulfide | CS.O=C(S)CC(F)(F)F | 1.86 | 0.26 |
| isoprene | C=C[C@H](C)C[C@H](C(=O)SC)C(F)(F)F | 3.17 | -0.90 |